Calculated reaction energies (gas phase, no zero-point energy; relative to separate molecules; products apart, ions in contact; from a machine-learned potential, ±3 kJ/mol)

reactant: COC(C)(C)C(=C=O)CN
product: COC(=O)C(CN)=C(C)C
reaction energy: -100 kJ/mol

reactant: COC(C)(C)C(=C=O)CN
product: C=O.CC(C)=C(C=O)CN
reaction energy: 34 kJ/mol

reactant: COC(C)(C)C(=C=O)CN
product: C=C(C)C(=C=O)CN.CO
reaction energy: 57 kJ/mol

reactant: COC(C)(C)C(=C=O)CN
product: COC(C)(C)C1=C(O)NC1
reaction energy: 52 kJ/mol

reactant: COC(C)(C)C(=C=O)CN
product: COC(C)(C)C1CNC1=O
reaction energy: -74 kJ/mol

reactant: COC(C)(C)C(=C=O)CN
product: CO[C@]1(C)C[C@]1(C=O)CN
reaction energy: 19 kJ/mol

reactant: C[C@]1(Br)CC[C@H](N)O1
product: Br.CC1=CCC(N)O1
reaction energy: 88 kJ/mol

reactant: C[C@]1(Br)CC[C@H](N)O1
product: Br.C=C1CCC(N)O1
reaction energy: 96 kJ/mol

reactant: C[C@]1(Br)CC[C@H](N)O1
product: CC(=O)CCC=[NH2+].[Br-]
reaction energy: 90 kJ/mol

reactant: C[C@]1(Br)CC[C@H](N)O1
product: C[C@@H]1O[C@@H](N)C[C@@H]1Br
reaction energy: 26 kJ/mol

reactant: C[C@]1(Br)CC[C@H](N)O1
product: N[C@H]1CC[C@H](CBr)O1
reaction energy: 29 kJ/mol

reactant: C[C@]1(Br)CC[C@H](N)O1
product: CC1(Br)CC=CO1.N
reaction energy: 94 kJ/mol

reactant: CC(=O)F.Cc1cnc(=O)oc1
product: C=C(F)OC1NC(=O)OC=C1C
reaction energy: 34 kJ/mol

reactant: CC(=O)F.Cc1cnc(=O)oc1
product: C=C(F)OC1(O)N=CC(C)=CO1
reaction energy: 111 kJ/mol

reactant: CC(=O)F.Cc1cnc(=O)oc1
product: C=C1C=NC(=O)O[C@H]1O[C@@H](C)F
reaction energy: 43 kJ/mol

reactant: CC(=O)F.Cc1cnc(=O)oc1
product: C=C(F)OC1(C)C=NC(=O)OC1
reaction energy: 97 kJ/mol